Calculated start, saddle point and product (gas phase, electronic energies; ±0.6 kcal/mol)

CC[Si@H](C)O[C@@H](C)N → CC=N.CC[SiH](C)O

Start (Å)
C 1.99 1.52 1.99
C 1.36 0.31 1.29
Si 0.76 0.70 -0.43
C -0.51 2.07 -0.37
O 0.13 -0.64 -1.15
C -0.97 -1.36 -0.61
C -2.05 -1.44 -1.67
N -0.60 -2.68 -0.17
H 2.80 1.95 1.40
H 2.41 1.25 2.96
H 1.26 2.31 2.16
H 0.53 -0.08 1.89
H 2.09 -0.50 1.22
H 1.90 1.11 -1.27
H -0.08 2.98 0.06
H -0.87 2.31 -1.37
H -1.37 1.79 0.24
H -1.35 -0.83 0.27
H -1.67 -1.99 -2.52
H -2.93 -1.96 -1.28
H -2.32 -0.45 -1.99
H -0.23 -3.20 -0.95
H 0.13 -2.63 0.53

Saddle point (Å), 46 kcal/mol above the start
C 2.27 1.85 2.36
C 1.66 0.50 1.96
Si 0.81 0.51 0.28
C -0.53 1.84 0.33
O 0.21 -0.91 -0.14
C -1.58 -1.82 -1.34
C -2.17 -1.37 -2.61
N -0.82 -2.86 -1.25
H 2.96 2.21 1.59
H 2.81 1.80 3.30
H 1.49 2.61 2.47
H 0.94 0.18 2.72
H 2.44 -0.26 1.94
H 1.84 1.02 -0.68
H -0.12 2.83 0.56
H -1.03 1.91 -0.64
H -1.28 1.61 1.08
H -1.80 -1.31 -0.42
H -1.88 -1.99 -3.45
H -3.26 -1.33 -2.53
H -1.83 -0.35 -2.79
H -0.50 -3.33 -2.08
H -0.20 -2.81 -0.43

Product (Å), +6 kcal/mol from the start
C 2.60 1.36 2.82
C 1.93 0.04 2.41
Si 1.13 0.10 0.73
C -0.17 1.45 0.66
O 0.49 -1.37 0.46
C -2.05 -0.98 -2.13
C -2.93 -1.02 -3.34
N -0.98 -1.64 -1.96
H 3.33 1.68 2.08
H 3.12 1.27 3.78
H 1.86 2.16 2.92
H 1.18 -0.25 3.15
H 2.66 -0.76 2.40
H 2.17 0.44 -0.27
H 0.26 2.43 0.85
H -0.63 1.49 -0.33
H -0.96 1.27 1.39
H -2.35 -0.31 -1.33
H -2.55 -1.71 -4.09
H -3.94 -1.32 -3.05
H -3.01 -0.02 -3.77
H -0.77 -2.24 -2.76
H 0.02 -1.51 -0.39

Changing bonds at start, saddle and product (Å; atoms numbered as listed): O5–C6 1.43, 2.34, 3.65; N8–H23 1.01, 1.02, 1.87; O5–H23 2.60, 1.97, 0.97


C/C(=C\S(C)=O)CF → [CH2-]/C(=C\[S+](C)O)CF ([1,5] hydrogen shift)

Start (Å)
C -0.29 -0.38 0.59
C -0.64 0.65 -0.17
C 0.20 1.83 -0.57
S 1.24 -0.65 1.45
C 1.60 -2.22 0.65
O 2.28 0.30 0.99
C -2.03 0.72 -0.73
F -2.80 -0.38 -0.37
H -1.02 -1.15 0.82
H -0.33 2.76 -0.35
H 0.38 1.81 -1.64
H 1.16 1.83 -0.06
H 1.74 -2.04 -0.41
H 0.79 -2.92 0.83
H 2.52 -2.59 1.10
H -2.54 1.61 -0.36
H -1.99 0.76 -1.82

Saddle point (Å), 47 kcal/mol above the start
C -0.57 -0.06 1.10
C -0.69 0.62 -0.09
C 0.30 1.54 -0.55
S 1.00 -0.56 1.61
C 1.45 -1.81 0.39
O 1.98 0.57 1.16
C -1.90 0.41 -0.96
F -2.54 -0.79 -0.70
H -1.36 -0.66 1.53
H 0.50 2.37 0.12
H 0.23 1.84 -1.59
H 1.50 0.99 0.23
H 1.32 -1.39 -0.60
H 0.79 -2.67 0.54
H 2.48 -2.09 0.57
H -2.62 1.21 -0.81
H -1.59 0.41 -2.01

Product (Å), +27 kcal/mol from the start
C -0.59 -0.00 0.99
C -0.81 0.45 -0.37
C 0.09 1.03 -1.19
S 0.80 -0.51 1.67
C 1.69 -1.42 0.41
O 2.01 0.68 1.91
C -2.22 0.27 -0.86
F -2.57 -1.08 -0.85
H -1.39 0.05 1.71
H 1.09 1.29 -0.87
H -0.18 1.27 -2.21
H 1.99 1.29 1.17
H 1.70 -0.88 -0.53
H 1.18 -2.37 0.29
H 2.70 -1.57 0.78
H -2.92 0.79 -0.21
H -2.32 0.63 -1.88

Bond lengths, start to saddle to product (Å; atoms in order): C3–H12 1.08, 1.53, 3.04; O6–H12 2.17, 1.13, 0.96


CC#C/C(C)=C(\S)Cl → CC=C=C(C)C(=S)Cl ([1,5] hydrogen shift)

Start (Å)
C 0.86 -1.64 -2.37
C 0.44 -0.85 -1.23
C 0.10 -0.20 -0.26
C -0.26 0.55 0.90
C 0.59 0.38 2.13
C -1.34 1.35 0.86
S -2.41 1.65 -0.49
Cl -1.82 2.25 2.26
H 1.76 -1.22 -2.83
H 0.08 -1.68 -3.13
H 1.08 -2.66 -2.07
H 0.71 1.32 2.66
H 1.58 0.01 1.84
H 0.15 -0.35 2.81
H -1.76 0.83 -1.33

Saddle point (Å), 31 kcal/mol above the start
C 0.33 -0.96 -2.66
C 0.00 -0.69 -1.24
C 0.48 -0.40 -0.10
C 0.20 0.39 1.00
C 0.78 0.13 2.36
C -0.87 1.27 0.77
S -1.80 1.37 -0.64
Cl -1.46 2.13 2.15
H 1.39 -0.81 -2.85
H -0.25 -0.28 -3.28
H 0.06 -1.98 -2.93
H -0.01 0.09 3.12
H 1.47 0.93 2.65
H 1.32 -0.81 2.36
H -1.18 -0.22 -1.03

Product (Å), -1 kcal/mol from the start
C 0.53 -1.11 -2.36
C -0.38 -1.14 -1.16
C -0.28 -0.31 -0.16
C -0.18 0.53 0.85
C 0.64 0.19 2.07
C -0.91 1.81 0.76
S -1.58 2.45 -0.57
Cl -1.00 2.66 2.28
H 1.28 -0.33 -2.27
H -0.05 -0.94 -3.26
H 1.04 -2.07 -2.47
H 0.01 0.11 2.95
H 1.38 0.96 2.26
H 1.14 -0.76 1.91
H -1.17 -1.87 -1.14

Bond lengths, start to saddle to product (Å; atoms in order): S7–H15 1.34, 1.75, 4.38; C2–H15 2.77, 1.29, 1.09